Calculated reaction path (gas phase, no zero-point energy; from a machine-learned potential, ±0.7 kcal/mol)

N#CC[C@H](O)[C@@H](O)CC(F)(F)F → C=C=N.O=CC(O)CC(F)(F)F

Start (Å)
C -0.7 0.5 -0.1
O 0.2 1.4 0.5
C 0.3 -0.6 -0.7
O 1.3 -0.0 -1.4
C 0.7 -1.7 0.3
C -1.5 1.1 -1.2
C -2.2 2.3 -0.7
N -2.8 3.1 -0.1
C 1.4 -1.2 1.5
F 0.6 -0.7 2.4
F 2.0 -2.3 2.2
F 2.4 -0.4 1.3
H -1.3 0.0 0.6
H -0.3 2.0 1.0
H -0.3 -1.2 -1.5
H 1.7 0.6 -0.8
H -0.1 -2.3 0.6
H 1.4 -2.3 -0.3
H -2.1 0.4 -1.7
H -0.8 1.5 -2.0

Saddle point (Å), 52.7 kcal/mol above the start
C -0.8 0.2 0.2
O -0.4 1.2 0.9
C 0.3 -0.5 -0.6
O 1.1 0.4 -1.2
C 1.1 -1.6 0.3
C -2.0 0.8 -1.5
C -1.9 2.1 -1.0
N -1.6 3.0 -0.4
C 1.7 -1.1 1.5
F 0.8 -0.8 2.5
F 2.5 -2.0 2.0
F 2.4 0.1 1.4
H -1.6 -0.4 0.7
H -0.9 2.4 0.4
H -0.2 -1.1 -1.4
H 1.3 1.1 -0.6
H 0.4 -2.4 0.5
H 1.9 -2.0 -0.4
H -2.9 0.3 -1.3
H -1.4 0.5 -2.3

Product (Å), 36.4 kcal/mol from the start
C -0.4 0.2 0.8
O -0.3 1.4 1.0
C 0.5 -0.4 -0.2
O 1.4 0.5 -0.8
C 1.2 -1.6 0.3
C -2.4 0.9 -2.1
C -2.2 2.0 -1.4
N -2.0 3.1 -0.9
C 1.9 -1.4 1.6
F 1.1 -1.1 2.6
F 2.6 -2.5 2.0
F 2.8 -0.4 1.6
H -1.2 -0.4 1.2
H -1.5 3.0 0.0
H -0.2 -0.8 -1.0
H 1.2 1.3 -0.3
H 0.5 -2.4 0.5
H 1.9 -2.0 -0.4
H -3.3 0.3 -1.9
H -1.7 0.6 -2.8

Bond lengths, start to saddle to product (Å; atoms in order): C1–C6 1.53, 2.18, 3.51; O2–H14 0.96, 1.38, 2.23; N8–H14 2.93, 1.16, 1.02


CC(C)C/C([O-])=C\O[SiH3] → CC(C)/C=C(\[O-])C(O)[SiH3]

Start (Å)
C -0.4 0.1 0.3
C -0.0 1.3 -0.6
O -1.0 1.9 -1.3
C 1.3 1.8 -0.5
O 2.3 1.1 0.3
C -1.3 -0.9 -0.6
C -1.8 -2.0 0.3
C -0.5 -1.4 -1.8
Si 2.3 1.8 1.7
H -1.0 0.4 1.1
H 0.4 -0.4 0.6
H 1.6 2.6 -1.1
H -2.1 -0.3 -0.9
H -1.0 -2.6 0.7
H -2.4 -1.7 1.1
H -2.4 -2.7 -0.3
H 0.4 -2.0 -1.4
H -1.1 -2.1 -2.4
H -0.2 -0.6 -2.4
H 2.6 3.2 1.6
H 1.0 1.7 2.5
H 3.3 1.1 2.5

Saddle point (Å), 36.0 kcal/mol above the start
C -0.1 -0.2 0.2
C 0.3 1.1 -0.4
O -0.3 1.8 -1.2
C 1.7 1.4 0.1
O 2.3 0.2 0.6
C -1.3 -0.9 -0.5
C -1.7 -2.1 0.2
C -0.9 -1.3 -2.0
Si 1.7 2.5 1.6
H -0.2 -0.2 1.3
H 1.2 -0.5 0.3
H 2.2 1.8 -0.7
H -2.2 -0.2 -0.6
H -0.9 -2.8 0.3
H -2.1 -1.9 1.3
H -2.6 -2.6 -0.3
H -0.1 -2.0 -2.0
H -1.8 -1.7 -2.5
H -0.6 -0.4 -2.5
H 1.2 3.9 1.4
H 1.0 1.9 2.8
H 3.1 2.7 2.1

Product (Å), 18.7 kcal/mol from the start
C -0.0 -0.3 0.0
C 0.5 0.9 -0.4
O 0.0 1.7 -1.2
C 1.9 1.3 0.2
O 2.6 0.2 0.8
C -1.3 -0.8 -0.5
C -1.9 -2.0 0.3
C -1.2 -1.2 -2.0
Si 1.6 2.5 1.7
H 0.4 -0.8 0.9
H 2.2 -0.6 0.4
H 2.4 1.8 -0.6
H -2.1 0.0 -0.5
H -1.2 -2.8 0.3
H -2.1 -1.7 1.3
H -2.9 -2.3 -0.1
H -0.5 -2.1 -2.1
H -2.2 -1.5 -2.4
H -0.8 -0.4 -2.6
H 0.8 3.7 1.2
H 0.9 1.8 2.8
H 2.9 3.0 2.2

Bond lengths, start to saddle to product (Å; atoms in order): C1–H11 1.09, 1.38, 2.30; O5–Si9 1.63, 2.60, 2.67; C4–Si9 2.42, 1.87, 1.88; O5–H11 2.41, 1.28, 0.97